[1,3] hydrogen shift, calculated reaction energy (electronic energies, gas phase; closed-shell steps only; ±0.6 kcal/mol)

(reaction energy; kcal/mol)
CCC1(C)CN1CS>>CCC1(C)C[NH+]1C[S-]  19
OB1N=CCO/C1=C(/F)Cl>>O=[B-]1[NH+]=CCO/C1=C(/F)Cl  18
C/C=C(/CC)C(=O)NC>>C/C=C(CC)\C(O)=N/C  13
C=C(/C=C/N)NC=O>>C=C(/C=C/N)/N=C/O  9
CN(C)C(/C=C(\N)S)C(=O)O>>CN(C)C(CC(N)=S)C(=O)O  -17
CC1ONC(=O)CP1F>>CC1ON=C(O)CP1F  6
CC1(N)CNC(=O)OC1>>CC1(N)CN=C(O)OC1  13
CN/N=C(/N)C=O>>CNNC(=N)C=O  0
C=C(C)C=C=CNC>>C=C(C)/C=C/C=N/C  -22
CCC(N)(CO)NC=O>>CCC(N)(CO)/N=C/O  12
Cc1nc(O)c(C#N)o1>>Cc1[nH+]c([O-])c(C#N)o1  14
C=C1NCOCS1>>CC1=NCOCS1  -12
CON1SCCC1(N)NN>>CON1SCCC1([NH3+])[N-]N  53
CCC(N)(C=N)SCOC>>CCC([NH3+])([C-]=N)SCOC  59
C=C(N)C(CC)CO>>CCC(CO)C(C)=N  -3
CC(=O)[Si](C)(CBr)CC#N>>C=C(O)[Si](C)(CBr)CC#N  6
C#CC(Cl)(/N=N/CC)ON>>C#CC(Cl)(N/N=C/C)ON  -5
CCC(P)C(C)=N>>C=C(N)C(P)CC  4
[BH3-][NH2+]CS(C)(=O)=O>>[BH3-][NH2+]C=S(C)(=O)O  47
CS[C@@H]1C=C(O)[C@@H](Cl)C1>>CS[C@@H]1CC(=O)[C@@H](Cl)C1  -7
C=C1NC=C1CC>>CCC1=CN=C1C  20
CCC(=O)C#N>>C/C=C(/O)C#N  6
C[C@@]12CC(=O)C(=S)[C@@H]1C2>>C[C@@]12C=C(O)C(=S)[C@@H]1C2  0
C[C@@H](CN)[C@@H](C)C(=O)Cl>>C/C(=C(/O)Cl)C(C)CN  19
N/C=C1\CC2=C1CC(F)=C2Cl>>NCC1=CC2=C1CC(F)=C2Cl  36